Computed reactions, easiest found (gas phase, electronic energies; products apart; closed-shell steps only; machine-learned potential)

{"reactant": "O[C@H](Br)[C@@H]1CCC[C@@H]1Cl", "reactions_kj_mol": [{"product": "Br.O=C[C@@H]1CCC[C@@H]1Cl", "barrier": 138, "reaction_energy": 62, "error": 3, "type": "loss of hydrogen bromide"}, {"product": "Br.O/C=C1\\CCCC1Cl", "barrier": 168, "reaction_energy": 82, "error": 3, "type": "loss of hydrogen bromide"}, {"product": "Cl.O[C@H](Br)[C@H]1C=CCC1", "barrier": 251, "reaction_energy": 77, "error": 3, "type": "loss of hydrogen chloride"}, {"product": "OC(Br)C1(Cl)CCCC1", "barrier": 301, "reaction_energy": -2, "error": 3}, {"product": "ClC1CCC/C1=C/Br.O", "barrier": 343, "reaction_energy": 68, "error": 3, "type": "loss of water"}, {"product": "ClC1CCCC1.O=CBr", "barrier": 402, "reaction_energy": 61, "error": 3}]}

{"reactant": "C[B-](C)(C#N)/[O+]=C1/[C@@H]2N=N[C@H]12", "reactions_kj_mol": [{"product": "[C-]#[N+]C1N=NC=C1OB(C)C", "barrier": 1, "reaction_energy": -246, "error": 4}, {"product": "C[B-](C)(C#N)OC1=CN=[N+]=C1", "barrier": 6, "reaction_energy": -223, "error": 10, "type": "ring opening"}]}

{"reactant": "NN1CC1([SiH3])C(F)=S", "reactions_kj_mol": [{"product": "N/N=C/C([SiH3])=C(/F)S", "barrier": 95, "reaction_energy": -81, "error": 9}, {"product": "FC(=S)C1=NC1.N[SiH3]", "barrier": 151, "reaction_energy": -25, "error": 2}, {"product": "N/N=C(\\C[SiH3])C(F)=S", "barrier": 183, "reaction_energy": -114, "error": 9}, {"product": "CC([SiH3])(N=N)C(F)=S", "barrier": 220, "reaction_energy": -59, "error": 9}]}

{"reactant": "CC/C(N)=C1\\CCCO1", "reactions_kj_mol": [{"product": "CCC(N)C1=[O+][CH-]CC1", "barrier": 357, "reaction_energy": 213, "error": 3, "type": "[1,4] hydrogen shift"}, {"product": "CCC(N)=C=CCCO", "barrier": 387, "reaction_energy": 106, "error": 3}, {"product": "C=C(OCC)/C(N)=C\\C", "barrier": 394, "reaction_energy": 69, "error": 9}]}